Loss of ketene: 6 computed examples (gas phase, electronic energies; closed-shell steps only)

(barrier; kJ/mol)
C=C(O)O[C@]1(CCl)C[C@@H]1C → C=C=O.C[C@H]1C[C@]1(O)CCl: 191 ± 3
C=COC1C=C(CC)OC1 → C=C=O.CCC1C=CCO1: 200 ± 2
C=C(O)SC(C)(CC)SC → C=C=O.CCC(C)(S)SC: 221 ± 3
[BH3-][SH+]COC(C)=O → C=C=O.[BH3-][SH+]CO: 319 ± 2
CC(=O)N/C=C/OP(=O)(O)O → C=C=O.N=CCOP(=O)(O)O: 345 ± 3
C=C(O)CC(N)OC(C)C → C=C=O.CC(C)OC(C)N: 380 ± 3